Computed reactant, transition state and product (gas phase, electronic energies; from a machine-learned potential, ±3 kJ/mol)

C/C=C(/N)COCO → C=C(N)CC.O=CO (loss of formic acid)

19
reactant, positions in Å
C -1.17 1.87 0.89
C 0.26 1.42 0.86
C 0.71 0.17 0.68
N 2.08 -0.11 0.52
C -0.16 -1.05 0.57
O 0.13 -1.83 -0.59
C -0.06 -1.12 -1.78
O -1.41 -0.76 -1.99
H -1.32 2.71 0.21
H -1.86 1.09 0.59
H -1.46 2.21 1.89
H 1.00 2.20 0.99
H 2.35 -1.03 0.83
H 2.69 0.60 0.90
H -1.21 -0.77 0.58
H 0.04 -1.71 1.40
H 0.30 -1.78 -2.57
H 0.49 -0.18 -1.78
H -1.91 -1.57 -2.10

19
transition state, 196 kJ/mol above the reactant
C -1.10 1.61 0.47
C 0.28 1.04 0.32
C 0.73 -0.13 0.94
N 2.13 -0.33 0.99
C -0.12 -1.22 0.95
O -0.08 -1.65 -0.98
C -0.20 -0.60 -1.71
O -1.51 -0.22 -2.08
H -1.40 2.13 -0.44
H -1.84 0.85 0.67
H -1.11 2.33 1.29
H 1.05 1.77 0.08
H 2.38 -1.23 1.36
H 2.62 0.39 1.48
H -1.18 -1.06 0.98
H 0.23 -2.19 1.27
H 0.48 -0.53 -2.56
H 0.19 0.39 -1.02
H -2.05 -0.99 -1.90

19
product, -87 kJ/mol relative to the reactant
C -1.52 2.11 0.81
C -0.08 1.74 0.49
C 0.24 0.27 0.56
N 1.55 -0.02 0.23
C -0.67 -0.69 0.83
O 1.41 -2.84 -0.88
C 0.82 -2.62 -1.91
O -0.14 -1.73 -2.07
H -1.64 3.19 0.76
H -2.21 1.66 0.10
H -1.80 1.79 1.81
H 0.59 2.25 1.19
H 1.86 -0.97 0.37
H 2.23 0.68 0.47
H -1.70 -0.43 1.01
H -0.37 -1.72 0.92
H 1.02 -3.15 -2.84
H 0.19 2.09 -0.50
H -0.30 -1.27 -1.22

Bond lengths, start to saddle to product (Å; atoms in order): C5-O6 1.43, 1.98, 3.45; C7-H18 1.09, 1.26, 4.96; C2-H18 3.10, 1.49, 1.09


O/C=C/NC1=NN1 → [NH-]C1=NC(O)C=[NH+]1 ([1,5] shift of a group)

12
reactant, positions in Å
O -2.05 1.91 0.56
C -1.13 0.91 0.43
C -0.18 1.01 -0.50
N 0.78 0.01 -0.74
C 0.85 -1.12 -0.03
N 0.28 -1.77 0.88
N 1.72 -2.20 0.05
H -2.62 1.71 1.30
H -1.21 0.06 1.10
H -0.13 1.86 -1.16
H 1.55 0.20 -1.35
H 1.39 -2.91 -0.61

12
transition state, 77 kJ/mol above the reactant
O -2.20 1.37 0.42
C -0.97 0.79 0.55
C -0.05 1.04 -0.42
N 0.99 0.17 -0.57
C 0.75 -1.12 -0.13
N -0.25 -1.39 0.63
N 1.62 -2.09 -0.44
H -2.66 1.32 1.26
H -0.71 0.35 1.50
H -0.19 1.81 -1.17
H 1.81 0.37 -1.11
H 1.11 -2.95 -0.59

12
product, -164 kJ/mol relative to the reactant
O -2.06 0.89 0.30
C -0.75 0.60 0.77
C 0.21 1.19 -0.26
N 0.90 0.23 -0.73
C 0.50 -1.06 -0.08
N -0.45 -0.79 0.80
N 1.18 -2.06 -0.53
H -2.41 0.02 0.04
H -0.63 1.09 1.74
H 0.28 2.21 -0.59
H 1.60 0.26 -1.47
H 0.87 -2.91 -0.07

Bond lengths, start to saddle to product (Å; atoms in order): N6-N7 1.72, 2.27, 2.45; C2-N6 3.06, 2.30, 1.42


C/N=N\CC1=C(C)CC1 → C=C(C)C(=C)C/N=N\C (ring opening)

21
reactant, positions in Å
C -1.09 -0.59 -3.34
N -1.80 -1.20 -2.20
N -1.51 -0.85 -1.04
C -0.46 0.18 -0.83
C -0.15 0.28 0.61
C 0.97 0.13 1.34
C 2.39 -0.19 1.05
C 0.26 0.40 2.66
C -1.03 0.57 1.81
H -0.04 -0.89 -3.34
H -1.14 0.50 -3.31
H -1.56 -0.96 -4.24
H 0.44 -0.06 -1.41
H -0.84 1.13 -1.21
H 3.05 0.61 1.40
H 2.69 -1.10 1.57
H 2.56 -0.33 -0.02
H 0.59 1.30 3.18
H 0.25 -0.43 3.36
H -1.81 -0.17 2.00
H -1.47 1.57 1.83

21
transition state, 157 kJ/mol above the reactant
C -1.04 0.18 -3.37
N -2.02 -0.35 -2.40
N -1.74 -0.35 -1.19
C -0.44 0.20 -0.74
C -0.24 -0.04 0.72
C 0.94 -0.08 1.42
C 2.31 -0.47 0.98
C 0.56 0.28 2.75
C -1.26 -0.16 1.71
H -0.16 -0.45 -3.39
H -0.73 1.20 -3.11
H -1.52 0.18 -4.34
H 0.39 -0.23 -1.31
H -0.44 1.28 -0.96
H 2.89 0.40 0.65
H 2.86 -0.91 1.81
H 2.30 -1.19 0.16
H 0.11 1.24 2.92
H 1.05 -0.16 3.62
H -1.28 -1.05 2.32
H -2.22 0.36 1.62

21
product, -19 kJ/mol relative to the reactant
C -0.71 0.94 -3.17
N -1.88 0.41 -2.46
N -1.75 0.01 -1.29
C -0.43 0.07 -0.64
C -0.49 -0.30 0.81
C 0.79 -0.24 1.55
C 2.00 -0.86 0.89
C 0.87 0.34 2.75
C -1.63 -0.66 1.41
H 0.12 0.23 -3.19
H -0.36 1.86 -2.70
H -1.02 1.16 -4.19
H 0.25 -0.60 -1.18
H -0.00 1.08 -0.74
H 2.28 -0.31 -0.01
H 2.84 -0.86 1.57
H 1.79 -1.89 0.60
H 0.01 0.81 3.20
H 1.80 0.35 3.30
H -1.63 -0.95 2.46
H -2.56 -0.68 0.87

Changing bonds at start, saddle and product (Å; atoms numbered as listed): C8-C9 1.56, 2.15, 3.01